Computed reactant, transition state and product (gas phase, no zero-point energy; from a machine-learned potential, ±2 kcal/mol)

CC1=CC(N)SN=C1O → CC(/C=C\N)=C(\O)N=S (ring opening)

17
reactant, positions in Å
C 1.649 -1.255 0.941
C 0.490 -0.414 0.499
C 0.621 0.880 0.162
C -0.495 1.689 -0.424
N -0.462 1.559 -1.865
S -2.055 1.226 0.398
N -1.972 -0.446 0.460
C -0.833 -1.031 0.475
O -0.812 -2.385 0.562
H 1.454 -1.711 1.909
H 2.549 -0.649 1.009
H 1.824 -2.067 0.237
H 1.597 1.348 0.213
H -0.373 2.742 -0.172
H -1.216 2.086 -2.287
H -0.582 0.588 -2.127
H -1.734 -2.662 0.615

17
transition state, 36.1 kcal/mol above the reactant
C 1.631 -1.183 0.980
C 0.489 -0.370 0.441
C 0.710 0.978 0.142
C 0.064 1.756 -0.802
N -0.829 1.349 -1.705
S -2.482 1.019 0.687
N -1.976 -0.525 0.588
C -0.769 -1.006 0.360
O -0.709 -2.372 0.287
H 1.317 -1.801 1.818
H 2.445 -0.531 1.291
H 2.009 -1.857 0.211
H 1.580 1.441 0.589
H 0.370 2.788 -0.907
H -1.317 2.031 -2.254
H -1.278 0.455 -1.598
H -1.607 -2.671 0.475

17
product, 34.8 kcal/mol relative to the reactant
C 1.619 -1.170 1.000
C 0.463 -0.350 0.489
C 0.761 0.961 0.074
C 0.118 1.788 -0.818
N -1.022 1.507 -1.465
S -2.553 0.885 0.593
N -2.038 -0.636 0.309
C -0.771 -1.030 0.399
O -0.642 -2.393 0.454
H 1.338 -1.749 1.875
H 2.462 -0.527 1.242
H 1.941 -1.882 0.239
H 1.714 1.344 0.413
H 0.513 2.778 -0.991
H -1.356 2.141 -2.168
H -1.347 0.556 -1.529
H -1.548 -2.722 0.487

Changing bonds at start, saddle and product (Å; atoms numbered as listed): C4–S6 1.82, 3.04, 3.15